C=CCl with 9 partners: lowest calculated barriers found (gas phase, no zero-point energy; relative to separate molecules)

- formaldehyde oxide → ClC1COOC1 (barrier 2 ± 2 kJ/mol, reaction energy -270 ± 2 kJ/mol)
- nitrone → CN1CCC(Cl)O1 (barrier 50 ± 2 kJ/mol, reaction energy -148 ± 2 kJ/mol)
- cyclopentadiene → Cl[C@H]1C[C@@H]2C=C[C@H]1C2 (barrier 79 ± 2 kJ/mol, reaction energy -129 ± 2 kJ/mol)
- hydrazoic acid → ClC1CN=NN1 (barrier 90 ± 2 kJ/mol, reaction energy -117 ± 2 kJ/mol)
- 2-methoxybutadiene → COC1=CCCC(Cl)C1 (barrier 105 ± 3 kJ/mol, reaction energy -198 ± 3 kJ/mol)
- imidazole → Cl[C@H]1C[C@@H]2N=C[C@H]1N2 (barrier 111 ± 2 kJ/mol, reaction energy -27 ± 2 kJ/mol)
- phosphine → PCCCl (barrier 207 ± 1 kJ/mol, reaction energy -114 ± 1 kJ/mol)
- silane → [SiH3]CCCl (barrier 223 ± 1 kJ/mol, reaction energy -135 ± 1 kJ/mol)
- methanol → COC(C)Cl (barrier 226 ± 2 kJ/mol, reaction energy -103 ± 2 kJ/mol)